Calculated start, saddle point and product (gas phase, electronic energies; from a machine-learned potential, ±3 kJ/mol)

C=CP1C=C(Cl)CCO1 → C[C@H]1[C@H]2C(Cl)=CCOP12

Reactant (Å):
C -2.073 0.730 -1.147
C -1.366 1.472 -0.291
P 0.442 1.649 -0.318
C 0.775 0.973 1.341
C 0.767 -0.346 1.532
Cl 1.134 -1.035 3.084
C 0.459 -1.313 0.433
C 1.175 -0.910 -0.848
O 0.879 0.412 -1.293
H -1.581 0.131 -1.902
H -3.153 0.717 -1.120
H -1.877 2.095 0.438
H 1.013 1.654 2.148
H 0.782 -2.316 0.710
H -0.620 -1.339 0.268
H 0.895 -1.579 -1.661
H 2.253 -0.981 -0.696

Transition state (Å), 162 kJ/mol above it:
C -1.632 0.140 -0.541
C -1.093 1.371 -0.112
P 0.619 1.818 -0.461
C 0.661 1.093 1.191
C 0.679 -0.267 1.372
Cl 0.472 -0.906 2.980
C 0.544 -1.153 0.299
C 1.138 -0.803 -1.047
O 1.139 0.587 -1.389
H -1.419 -0.135 -1.570
H -2.644 -0.090 -0.227
H -1.644 2.025 0.551
H 0.606 1.757 2.042
H 0.543 -2.214 0.516
H -0.830 -0.750 -0.007
H 0.585 -1.324 -1.830
H 2.178 -1.136 -1.088

Product (Å), at -3 kJ/mol:
C -1.789 0.168 -0.510
C -0.903 1.264 0.029
P 0.782 1.756 -0.499
C 0.170 1.009 1.086
C 0.623 -0.365 1.340
Cl 0.508 -0.870 3.003
C 1.108 -1.223 0.439
C 1.283 -0.886 -1.007
O 1.487 0.507 -1.262
H -2.085 0.376 -1.537
H -2.693 0.090 0.094
H -1.454 2.173 0.258
H 0.154 1.636 1.967
H 1.410 -2.211 0.753
H -1.299 -0.801 -0.482
H 0.430 -1.219 -1.602
H 2.169 -1.390 -1.391

Changing bonds at start, saddle and product (Å; atoms numbered as listed): C7-H15 1.09, 1.46, 2.61; C1-H15 2.90, 1.31, 1.09; C2-C4 2.74, 2.20, 1.53